Easiest reactions found, calculated (gas phase, electronic energies; from a machine-learned potential, ±1.5 kJ/mol)

reaction, barrier, reaction energy (kJ/mol)
C=CCC(=O)/C=C(/C)[O-] -> C=C/C=C([O-])/C=C(/C)O | 97 | 15
C=CCC(=O)/C=C(/C)[O-] -> CC(=O)C1C[CH-]CC1=O | 194 | 159
C=CCC(=O)/C=C(/C)[O-] -> C=[C-]CC(=O)CC(C)=O | 252 | 206
C=CCC(=O)/C=C(/C)[O-] -> C=CC(C(=C)[O-])C(C)=O | 265 | 72
C=CCC(=O)/C=C(/C)[O-] -> C=C/C=C(\[O-])CC(C)=O | 277 | 26
C=CCC(=O)/C=C(/C)[O-] -> C=CCC(=O)CC(=C)[O-] | 290 | 78